Easiest reactions found, calculated (gas phase, electronic energies; reactants and products apart; closed-shell steps only; machine-learned potential)

# CC[C@@H](C)[C@@](N)(O)SC
1. CCC(C)C(N)=O.CS; barrier 32.4 ± 0.6 kcal/mol, energy change -5.4 ± 0.6 kcal/mol  (loss of methanethiol)
2. CCC(C)C(=N)O.CS; barrier 36.5 ± 0.6 kcal/mol, energy change +5.9 ± 0.6 kcal/mol  (loss of methanethiol)
3. CCC(C)C(=O)SC.N; barrier 38.6 ± 0.6 kcal/mol, energy change -4.3 ± 0.6 kcal/mol  (loss of ammonia)
4. CCC(C)C(=N)SC.O; barrier 49.5 ± 0.6 kcal/mol, energy change +4.9 ± 0.6 kcal/mol  (loss of water)
5. CC[C@@H](C)[C@@](O)([S-])[NH2+]C; barrier 72.4 ± 0.6 kcal/mol, energy change +15.7 ± 0.6 kcal/mol  ([1,3] shift of a group)
6. CCCC.CSC(N)=O; barrier 78.8 ± 0.6 kcal/mol, energy change -7.5 ± 0.6 kcal/mol
7. CCCC.CSC(=N)O; barrier 96.5 ± 0.6 kcal/mol, energy change +8.5 ± 0.6 kcal/mol

* * *

# CN/C=C1/S/C(=C/N)C1=O
1. CN/C=C1/SC(C=N)=C1O; barrier 18.5 ± 0.7 kcal/mol, energy change +14.2 ± 0.7 kcal/mol  ([1,5] hydrogen shift)

* * *

# CC1=NCOC1(C)Br
1. Br.Cc1ncoc1C; barrier 27.3 ± 0.6 kcal/mol, energy change +4.6 ± 0.6 kcal/mol  (loss of hydrogen bromide)
2. C=C(Br)/C(C)=N\CO; barrier 78.4 ± 0.6 kcal/mol, energy change +26.3 ± 0.6 kcal/mol
3. C=C1NCOC1(C)Br; barrier 79.5 ± 0.6 kcal/mol, energy change +12.9 ± 0.6 kcal/mol  ([1,3] hydrogen shift)
4. C.Cc1ncoc1Br; barrier 80.5 ± 0.6 kcal/mol, energy change +14.6 ± 0.6 kcal/mol  (loss of methane)

* * *

# CCC1(F)C=CN(C)C1
1. CCc1ccn(C)c1.F; barrier 34.0 ± 0.6 kcal/mol, energy change -7.6 ± 0.6 kcal/mol  (loss of hydrogen fluoride)
2. C=C.CN1CC=C(F)C1; barrier 74.5 ± 0.7 kcal/mol, energy change +37.6 ± 0.6 kcal/mol  (loss of ethylene)

* * *

# CCCOC1C=C1CO
1. CCC=O.OCC1=CC1; barrier 43.2 ± 0.4 kcal/mol, energy change +8.3 ± 0.4 kcal/mol
2. CCC=O.OCC1C=C1; barrier 45.5 ± 0.4 kcal/mol, energy change +9.7 ± 0.4 kcal/mol
3. CCCO.OC=C1C=C1; barrier 64.8 ± 0.4 kcal/mol, energy change +26.9 ± 0.4 kcal/mol
4. C=CC.OCC1=CC1O; barrier 72.3 ± 0.4 kcal/mol, energy change +15.6 ± 0.4 kcal/mol  (loss of propene)

* * *

# C/C=C/C(C)[SiH3]
1. C[C@@H]1C[C@@H](C)[SiH2]1; barrier 66.8 ± 2.0 kcal/mol, energy change -2.4 ± 0.4 kcal/mol
2. C=C/C=C/C.[SiH4]; barrier 78.1 ± 0.4 kcal/mol, energy change +26.4 ± 0.4 kcal/mol
3. C/C=C/[SiH2]CC; barrier 101.2 ± 0.4 kcal/mol, energy change -8.2 ± 0.4 kcal/mol

* * *

# C=CSC(=C\C)/N=C\Cl
1. CC=C=NC(Cl)CC=S; barrier 32.2 ± 0.6 kcal/mol, energy change +6.2 ± 0.6 kcal/mol  ([3,3] sigmatropic shift)

* * *

# CC(N)/C=C/F.O=c1[nH]o[nH]on1Cl
1. C/C(N)=C\[C@@H](F)[C@@]1(O)NONON1Cl; barrier 37.9 ± 1.0 kcal/mol, energy change -17.6 ± 1.0 kcal/mol  (addition)

* * *

# CC1=CSC1O.COC(O)SF
1. CO[C@@H](O)S[C@]1(C)[C@H](O)S[C@@H]1F; barrier 37.8 ± 0.8 kcal/mol, energy change -41.3 ± 0.8 kcal/mol
2. CO[C@@H](O[C@@H]1S[C@H](O)[C@H]1C)SF; barrier 46.1 ± 0.8 kcal/mol, energy change -18.0 ± 0.8 kcal/mol  (addition)
3. CO[C@@H](O[C@@]1(C)CS[C@@H]1O)SF; barrier 55.4 ± 0.9 kcal/mol, energy change -17.2 ± 0.8 kcal/mol  (addition)

* * *

# COC1=C(F)N=CC1
1. COC1=CCN=C1F; barrier 28.3 ± 0.6 kcal/mol, energy change -10.1 ± 0.6 kcal/mol  ([1,5] hydrogen shift)
2. COC1C=CN=C1F; barrier 33.5 ± 0.6 kcal/mol, energy change +2.3 ± 0.6 kcal/mol  ([1,5] hydrogen shift)
3. CC1(F)N=CCC1=O; barrier 55.2 ± 2.1 kcal/mol, energy change -25.2 ± 0.6 kcal/mol  ([1,3] shift of a group)
4. FC1=NCCC12CO2; barrier 77.3 ± 0.6 kcal/mol, energy change -1.8 ± 0.6 kcal/mol

* * *

# C=C=C(C)OC(C)(N)CO
1. C=CC(C)=O.CC(=N)CO; barrier 25.7 ± 0.7 kcal/mol, energy change -12.9 ± 0.7 kcal/mol
2. C/C(N)=C\O.C=CC(C)=O; barrier 39.1 ± 0.7 kcal/mol, energy change -5.7 ± 0.7 kcal/mol
3. C=C=C(C)O.CC(=N)CO; barrier 39.5 ± 0.7 kcal/mol, energy change +12.6 ± 0.7 kcal/mol
4. C=C=C=C.CC(N)(O)CO; barrier 80.3 ± 0.8 kcal/mol, energy change +24.2 ± 0.7 kcal/mol

* * *

# C=NOC.CCC(Br)CF
1. CCC(CF)N(CBr)OC; barrier 67.9 ± 0.7 kcal/mol, energy change -7.3 ± 0.7 kcal/mol